[R]CC(C)(N)[O-] (dissociation): computed barriers against R (gas phase, no zero-point energy; lowest routes found; from a machine-learned potential)

R = dimethylphosphino: CP(C)CC(C)(N)[O-] → CC(N)=O.[CH2-]P(C)C

barrier, kcal/mol
CC(N)([O-])C[N+](=O)[O-] → C=[N+]([O-])[O-].CC(N)=O: 1.4 ± 0.6
COC(=O)CC(C)(N)[O-] → C=C([O-])OC.CC(N)=O: 6.6 ± 0.6
CC(N)([O-])CC=O → C=C[O-].CC(N)=O: 9.2 ± 0.5
CC(N)([O-])Cc1ccc(C#N)cc1 → CC(N)=O.[CH2-]c1ccc(C#N)cc1: 10.6 ± 0.9
CC(N)([O-])CS(C)(=O)=O → C=S(C)(=O)[O-].CC(N)=O: 11.7 ± 0.6
C#CCC(C)(N)[O-] → CC(N)=O.[CH-]=C=C: 11.8 ± 0.5
CC(=O)CC(C)(N)[O-] → C=C(C)[O-].CC(N)=O: 11.8 ± 0.6
CC(N)([O-])Cc1ccncc1 → C=C1C=C[N-]C=C1.CC(N)=O: 12.5 ± 0.8
CC(N)([O-])CC(=O)O → C=C([O-])O.CC(N)=O: 12.7 ± 0.6
C=C(C)CC(C)(N)[O-] → C=C([CH2-])C.CC(N)=O: 14.2 ± 0.6
CC(N)([O-])CC#N → CC(N)=O.[CH2-]C#N: 14.2 ± 0.5
CC(N)([O-])Cc1ccc(C(F)(F)F)cc1 → CC(N)=O.[CH2-]c1ccc(C(F)(F)F)cc1: 14.3 ± 1.1
Cc1ccc(CC(C)(N)[O-])cc1 → CC(N)=O.[CH2-]c1ccc(C)cc1: 14.9 ± 0.8
CC(N)([O-])CC(F)(F)F → CC(N)=O.[CH2-]C(F)(F)F: 15.4 ± 0.6
CC(N)([O-])Cc1ccc(Cl)cc1 → CC(N)=O.[CH2-]c1ccc(Cl)cc1: 17.4 ± 0.8
CC(N)([O-])Cc1ccco1 → CC(N)=O.[CH2-]c1ccco1: 18.2 ± 0.7
CC(N)([O-])Cc1ccc(F)cc1 → CC(N)=O.[CH2-]c1ccc(F)cc1: 18.8 ± 0.8
CC(N)([O-])Cc1cccs1 → CC(N)=O.[CH2-]c1cccs1: 19.5 ± 0.7
CC(N)([O-])Cc1ccccc1 → CC(N)=O.[CH2-]c1ccccc1: 19.5 ± 0.8
CC#CCC(C)(N)[O-] → C=C=[C-]C.CC(N)=O: 19.5 ± 0.6
CC(N)([O-])CBr → CC(N)=O.[CH2-]Br: 22.2 ± 0.4
C=CCC(C)(N)[O-] → C=C[CH2-].CC(N)=O: 22.4 ± 0.5
CC(N)([O-])C[Si](C)(C)C → CC(N)=O.[CH2-][Si](C)(C)C: 22.8 ± 0.6
CC(N)([O-])CC(N)=O → C=C(N)[O-].CC(N)=O: 23.3 ± 0.6
CSCC(C)(N)[O-] → CC(N)=O.[CH2-]SC: 24.3 ± 0.5
CC(N)([O-])CCl → CC(N)=O.[CH2-]Cl: 26.2 ± 0.4
CC(N)([O-])CC(F)F → CC(N)=O.[CH2-]C(F)F: 27.1 ± 0.6
CP(C)CC(C)(N)[O-] → CC(N)=O.[CH2-]P(C)C: 27.1 ± 0.6
CC(N)([O-])CCO → CC(N)=O.[CH2-]CO: 37.1 ± 0.5